Easiest reactions found, calculated (electronic energies, gas phase; relative to separate molecules; products apart, ions in contact; closed-shell steps only; from a machine-learned potential)

# CC1=CCOC1C=C=S
* C[C@@]12C=CO[C@@H]1[C@@H]2C=S, activation energy 39.7 ± 0.6 kcal/mol, energy change 3.1 ± 0.6 kcal/mol
* C/C(C=C=C=S)=C/CO, activation energy 55.1 ± 0.6 kcal/mol, energy change 15.6 ± 0.6 kcal/mol
* C[C@@]12C=CO[C@@H]1C=C2S, activation energy 67.2 ± 0.7 kcal/mol, energy change 0.7 ± 0.6 kcal/mol

# C=C(Br)CNN.SC1=NC1Br
* C[C@@](Br)(CNN)N1C(=S)[C@H]1Br, activation energy 25.9 ± 0.8 kcal/mol, energy change -25.5 ± 0.8 kcal/mol  (addition)
* NNC[C@@H](Br)CN1C(=S)[C@@H]1Br, activation energy 29.8 ± 0.8 kcal/mol, energy change -24.4 ± 0.8 kcal/mol  (addition)
* NNC[C@@H](Br)C[C@]1(S)N=C1Br, activation energy 32.4 ± 0.8 kcal/mol, energy change -20.8 ± 0.8 kcal/mol  (addition)
* C[C@@](Br)(CNN)[C@@]1(S)N=C1Br, activation energy 40.5 ± 0.8 kcal/mol, energy change -21.9 ± 0.8 kcal/mol  (addition)
* C[C@@](Br)(CNN)[C@]1(S)N=C1Br, activation energy 42.1 ± 0.8 kcal/mol, energy change -22.6 ± 0.8 kcal/mol  (addition)
* CC(Br)(CNN)N1C(S)=C1Br, activation energy 44.8 ± 0.8 kcal/mol, energy change 13.9 ± 0.8 kcal/mol  (addition)

# CC(C=C=O)CCN
* CC1C=C([O-])[NH2+]CC1, activation energy 6.0 ± 0.6 kcal/mol, energy change 4.4 ± 0.6 kcal/mol  (ring closure (ring of 6))
* CC1CCNC(=O)C1, activation energy 43.2 ± 0.6 kcal/mol, energy change -38.4 ± 0.6 kcal/mol
* CC1CCNC1.[C-]#[O+], activation energy 64.7 ± 2.1 kcal/mol, energy change -8.5 ± 0.6 kcal/mol  (loss of carbon monoxide)
* C[C@@H]1C=C(O)[C@H](N)C1, activation energy 73.2 ± 0.6 kcal/mol, energy change -15.5 ± 0.6 kcal/mol
* C=CC(C)C=C=O.N, activation energy 74.1 ± 0.6 kcal/mol, energy change 15.0 ± 0.6 kcal/mol  (loss of ammonia)
* C/C=C/C(=O)CCN, activation energy 79.8 ± 0.6 kcal/mol, energy change -8.2 ± 0.6 kcal/mol  ([1,3] shift of a group)
* NCCC1CC(=O)C1, activation energy 81.2 ± 0.6 kcal/mol, energy change -1.1 ± 0.6 kcal/mol
* C[C@@H]1C=C(O)[C@H]1CN, activation energy 85.3 ± 0.6 kcal/mol, energy change 8.1 ± 0.6 kcal/mol
* CC(C#CO)CCN, activation energy 91.7 ± 0.6 kcal/mol, energy change 30.1 ± 0.6 kcal/mol

# CC/C=C(/CC)OC(C)C
* C=CC.CCCC(=O)CC, activation energy 44.4 ± 0.4 kcal/mol, energy change 4.7 ± 0.4 kcal/mol  (loss of propene)
* CC(C)O.CCC#CCC, activation energy 107.0 ± 0.4 kcal/mol, energy change 27.7 ± 0.4 kcal/mol

# S=C1[C@@H]2N[Si@H]12.SC1CC=CC1
* S=C1C[NH+]=[SiH]1.[S-]C1CC=CC1, activation energy 20.2 ± 2.1 kcal/mol, energy change 10.8 ± 2.1 kcal/mol
* [SiH-]=[NH+]/C=C\S[C@@H]1C=C[C@@H](S)C1, activation energy 22.9 ± 0.8 kcal/mol, energy change -45.2 ± 0.8 kcal/mol

# C[C@@H]1CCCC[C@@]1(N)C=O
* C=CCCC(C)/C(N)=C\O, activation energy 69.1 ± 0.7 kcal/mol, energy change 34.8 ± 0.7 kcal/mol
* C/C=C/CCC/C(N)=C/O, activation energy 71.3 ± 0.8 kcal/mol, energy change 27.9 ± 0.7 kcal/mol
* CCCCCCC(N)=C=O, activation energy 74.5 ± 0.7 kcal/mol, energy change 29.8 ± 0.7 kcal/mol
* C/C=C/CCC/C([NH3+])=C\[O-], activation energy 76.9 ± 0.7 kcal/mol, energy change 61.4 ± 0.7 kcal/mol
* C=O.CC1CCCC=C1N, activation energy 79.2 ± 0.7 kcal/mol, energy change 28.5 ± 0.7 kcal/mol  (loss of formaldehyde)
* CCCCC(C)C(N)=C=O, activation energy 93.7 ± 0.7 kcal/mol, energy change 28.5 ± 0.7 kcal/mol
* CCCCC(C)C(=N)C=O, activation energy 104.2 ± 0.7 kcal/mol, energy change 16.8 ± 0.7 kcal/mol

# C/C=C(O)\C(C#N)=C/CC
* C=C/C(O)=C(/C#N)CCC, activation energy 39.0 ± 0.7 kcal/mol, energy change -6.1 ± 0.7 kcal/mol  ([1,5] hydrogen shift)
* CC/C=C(/C#N)C(=O)CC, activation energy 59.5 ± 0.7 kcal/mol, energy change -11.9 ± 0.7 kcal/mol  ([1,3] hydrogen shift)
* CC=C=C(C#N)/C=C\C.O, activation energy 63.8 ± 0.7 kcal/mol, energy change 27.3 ± 0.7 kcal/mol  (loss of water)
* C=C/C(O)=C(\C#N)CCC, activation energy 67.2 ± 0.7 kcal/mol, energy change -5.0 ± 0.7 kcal/mol  ([1,5] hydrogen shift)

# C=C(F)C(=O)C(C)OC
* C=C(F)/C(O)=C/C.C=O, activation energy 55.9 ± 0.6 kcal/mol, energy change 16.2 ± 0.7 kcal/mol  (loss of formaldehyde)
* C=C(F)/C(O)=C(/C)OC, activation energy 71.2 ± 0.6 kcal/mol, energy change 10.9 ± 0.6 kcal/mol  ([1,3] hydrogen shift)
* C=COC.CC(F)=C=O, activation energy 74.9 ± 0.6 kcal/mol, energy change 38.2 ± 0.6 kcal/mol
* C#CC(=O)C(C)OC.F, activation energy 77.1 ± 0.6 kcal/mol, energy change 28.3 ± 0.6 kcal/mol  (loss of hydrogen fluoride)

# CC(C)C(N)N1CC1
* CC(C)/C=N/CCN, activation energy 60.9 ± 0.6 kcal/mol, energy change -14.4 ± 0.6 kcal/mol
* CCC.N=CN1CC1, activation energy 105.4 ± 0.6 kcal/mol, energy change 16.8 ± 0.6 kcal/mol
* C[C@@H](N)[C@H](C)N1CC1, activation energy 112.0 ± 0.6 kcal/mol, energy change 1.6 ± 0.6 kcal/mol

# C=C(F)C1=NC1.CC1C=C(Cl)N1
* C[C@@H]1[NH+]=C(Cl)[C@H]1C/C(F)=C1\C[N-]1, activation energy 20.6 ± 0.9 kcal/mol, energy change 16.6 ± 2.2 kcal/mol  (addition)
* C[C@@H]1N[C@]2(Cl)[C@H]1CC(F)=C1CN12, activation energy 21.0 ± 0.8 kcal/mol, energy change -34.1 ± 0.8 kcal/mol  ([4+2] cycloaddition)
* C[C@@H]1N=C(Cl)[C@H]1[C@](C)(F)C1=NC1, activation energy 27.2 ± 0.8 kcal/mol, energy change -38.1 ± 0.8 kcal/mol  (addition)

# COC(C)N(SC)C(=O)O
* COC(C)NSC.O=C=O, activation energy 43.9 ± 0.7 kcal/mol, energy change 0.9 ± 0.7 kcal/mol  (loss of carbon dioxide)
* C=S.COC(C)N=C(O)O, activation energy 48.4 ± 0.7 kcal/mol, energy change 33.1 ± 0.7 kcal/mol
* C=COC.CSN=C(O)O, activation energy 65.9 ± 0.7 kcal/mol, energy change 38.9 ± 0.7 kcal/mol
* C=S.COC(C)NC(=O)O, activation energy 71.3 ± 0.7 kcal/mol, energy change 13.3 ± 0.7 kcal/mol
* CC=O.CO/C(O)=N/SC, activation energy 87.9 ± 0.7 kcal/mol, energy change 30.6 ± 0.7 kcal/mol  (loss of acetaldehyde)

# COC1(/C(C)=N/C=O)CS1
* C=C(/N=C\O)C1(OC)CS1, activation energy 32.2 ± 0.7 kcal/mol, energy change 6.1 ± 0.7 kcal/mol  ([1,5] hydrogen shift)
* COC(C=S)/C(C)=N/C=O, activation energy 48.5 ± 0.7 kcal/mol, energy change 5.7 ± 0.7 kcal/mol
* CO[C@@]12S[C@@H]1[C@@]2(C)/N=C\O, activation energy 58.4 ± 0.7 kcal/mol, energy change 35.7 ± 0.7 kcal/mol
* COC1=C(C)N=COSC1, activation energy 59.0 ± 2.1 kcal/mol, energy change 15.7 ± 0.7 kcal/mol  ([1,5] shift of a group)
* CO[C@@]1([C@H]2COC=N2)CS1, activation energy 76.4 ± 0.7 kcal/mol, energy change -0.8 ± 0.7 kcal/mol